Retro-[2+1] cycloaddition: 4 computed examples (electronic energies, gas phase; products apart; from a machine-learned potential)

reaction energy in kJ/mol
O=C=C=C=C1SC1=O → O=C=C=C=C=S.[C-]#[O+]: +7 ± 9
CC(=O)N1NN1N=S → CC(=O)N=N.N#[N+][S-]: -287 ± 2
C[C@H]1CN[C@@H]2C(=O)[C@]12F → CC1CNC=C1F.[C-]#[O+]: -102 ± 3
CC(C)C1NC1=N → CC(C)C=N.[C-]#[NH+]: +23 ± 2